Calculated relative energies of isomers, kcal/mol (gas phase, electronic energies; best shapes found; ±0.6 kcal/mol)

| isomer | energy |
|---|---|
| [C-]#[N+]COC(=O)CCS | 0.0 |
| O=C(CCS)OC1C=N1 | 18.0 |
| SC/C=C1/O[C@@H]2N[C@@H]2O1 | 26.8 |
| O[C@]1(O[C@H]2C=N2)CCS1 | 37.7 |
| O[C@]1(O[C@@H]2C=N2)CCS1 | 38.6 |

---

| isomer | energy |
|---|---|
| CCC/C(CN)=N/C | 0.0 |
| CC/C=C(/CN)NC | 2.0 |
| CCCC1(NC)CN1 | 12.3 |
| [CH2-][NH2+]/C(CCC)=N\C | 64.9 |